Loss of ethane, calculated barrier and reaction energy (gas phase, electronic energies; products apart; closed-shell steps only; from a machine-learned potential)

(barrier, reaction energy; kcal/mol)
CC[C@](C)([C@H](C)CS)N(C)N>>C=C(C(C)CS)N(C)N.CC  110.0 ± 0.8  12.7 ± 0.8
CCC(C)(C)/N=C(\C)OC>>C=C(N=C(C)C)OC.CC  78.4 ± 0.7  28.2 ± 0.7
CCC1(C)CCCCN1>>CC.CC1=NCCCC1  105.1 ± 0.6  13.0 ± 0.6
CCC(N)(CC)CSC>>CC.CCC(=N)CSC  102.5 ± 0.6  13.4 ± 0.6
CC[Si](C)(CF)NC>>C=[Si](CF)NC.CC  89.5 ± 0.6  50.7 ± 0.6
CCC(N)(CC)CSC>>C/C=C(\N)CSC.CC  104.8 ± 2.1  15.1 ± 0.6
CCCNC(S)CC>>CC.CCCNC=S  74.5 ± 0.6  4.4 ± 0.6
CCC/C(C#N)=C(\O)CF>>C=C(C#N)C(=O)CF.CC  70.8 ± 0.7  21.2 ± 0.7
CC[Si](C)(CF)NC>>C/N=[Si](/C)CF.CC  83.6 ± 0.6  50.1 ± 0.6
CCN(O)CC=S>>CC.O=NCC=S  106.2 ± 0.5  23.9 ± 0.5
CCC/C=C(\O)C(C)(C)O>>C=CC(=O)C(C)(C)O.CC  67.1 ± 0.4  12.1 ± 0.4
CC[C@](C)([C@H](C)CS)N(C)N>>C/C(CS)=C(/C)N(C)N.CC  106.5 ± 0.8  14.3 ± 0.8